Calculated reactions (gas phase, electronic energies; products apart; closed-shell steps only; ±0.7 kcal/mol)

CC1(O)C[C:1](C)([CH3:2])[O:4]C1=[NH:3]>>CC(O)(C[C:1](C)=[CH2:2])C([NH2:3])=[O:4]
broken C1–O4, C2–H5; formed N3–H5
reaction energy -0.4 kcal/mol, barrier 55.7 kcal/mol

CC1(C)OC(=N)[C:2](C)([OH:3])[CH2:1]1>>CC1(C)OC(=N)[C:2](C)=[CH:1]1.[OH2:3]
broken C1–H4, C2–O3; formed O3–H4
reaction energy 9.1 kcal/mol, barrier 69.9 kcal/mol

CC1(O)CC(C)(C)[O:3][C:1]1=[NH:2]>>CC(O)(CC(C)(C)[OH:3])[C:1]#[N:2]
broken C1–O3, N2–H4; formed O3–H4
reaction energy 8.2 kcal/mol, barrier 71.0 kcal/mol

CC1(O)C(=[NH:3])[O:4][C:1](C)(C)[CH2:2]1>>CC(O)(C([NH2:3])=[O:4])[CH:2]=[C:1](C)C
broken C1–O4, C2–H5; formed N3–H5
reaction energy 0.4 kcal/mol, barrier 77.2 kcal/mol